Computed reactions, easiest found (gas phase, electronic energies; products apart; from a machine-learned potential)

# Clc1ccc(C2=CCC2)cc1
→ C=CC(=C)c1ccc(Cl)cc1: barrier 35.2 ± 0.8 kcal/mol, reaction energy -5.9 ± 0.8 kcal/mol
→ Clc1ccc([C@@H]2[C@@H]3C[C@@H]32)cc1: barrier 82.4 ± 0.8 kcal/mol, reaction energy 20.9 ± 0.8 kcal/mol

# N#CCC1C=C(N)C1
→ C=C(N)/C=C\CC#N: barrier 39.6 ± 0.6 kcal/mol, reaction energy -4.8 ± 0.6 kcal/mol
→ C=C=NC1(N)C=CC1: barrier 55.8 ± 0.6 kcal/mol, reaction energy 36.6 ± 0.6 kcal/mol
→ N=C1C[C@@H]2C[C]N[C@H]12: barrier 84.3 ± 0.6 kcal/mol, reaction energy 35.1 ± 0.6 kcal/mol
→ CC(C=C=N)CC#N: barrier 93.2 ± 0.6 kcal/mol, reaction energy 0.5 ± 0.6 kcal/mol
→ N=C=CC1C=C(N)C1: barrier 94.0 ± 0.6 kcal/mol, reaction energy 27.9 ± 0.6 kcal/mol
→ N=C1C[C@@H]2C=C(N)[C@H]12: barrier 99.1 ± 0.6 kcal/mol, reaction energy 23.1 ± 0.6 kcal/mol
→ N[C@@H]1C[C@H]2C=C=N[C@@H]12: barrier 104.8 ± 2.1 kcal/mol, reaction energy 74.2 ± 2.1 kcal/mol

# C#CCC1=CC(CO)C1
→ C#CCC(=C)/C=C\CO: barrier 38.3 ± 0.4 kcal/mol, reaction energy -6.0 ± 0.4 kcal/mol
→ C#CCC1C=CC1.C=O: barrier 51.2 ± 0.4 kcal/mol, reaction energy 21.7 ± 0.4 kcal/mol
→ C=C1CC12C=C(CO)C2: barrier 52.6 ± 0.4 kcal/mol, reaction energy 6.5 ± 0.4 kcal/mol
→ C#C[C@@H]1[C@@H]2C[C@@H](CO)[C@H]12: barrier 65.9 ± 0.4 kcal/mol, reaction energy 4.7 ± 0.4 kcal/mol
→ C#C[C@@H]1[C@@H]2C[C@H](CO)[C@H]12: barrier 66.5 ± 0.4 kcal/mol, reaction energy 6.9 ± 0.4 kcal/mol
→ OC[C@@H]1CC2=CC=C[C@H]21: barrier 68.6 ± 0.4 kcal/mol, reaction energy -25.2 ± 0.4 kcal/mol
→ OC[C@@H]1CC2=CC=C[C@@H]21: barrier 69.0 ± 0.4 kcal/mol, reaction energy -24.3 ± 0.4 kcal/mol
→ C#CCC1=CC(=C)C1.O: barrier 73.8 ± 0.4 kcal/mol, reaction energy 10.3 ± 0.4 kcal/mol